Computed reactions and their energies (gas phase, electronic energies; products apart; closed-shell steps only; ±0.7 kcal/mol)

Start: C=C(SC)N(O)SCC
- CC=S.CS/C(C)=N/O: energy change -4.2 kcal/mol
- CCS/[N+]([O-])=C(/C)SC: energy change -5.8 kcal/mol
- C=C(N=O)SC.CCS: energy change 20.3 kcal/mol
- CCSN(O)C(=S)CC: energy change -18.3 kcal/mol


Start: OC[C@H]1CC[C@H](C2CC2)CC1
- C/C=C/[C@H]1CC[C@H](CO)CC1: energy change -7.5 kcal/mol


Start: BN(N)C(=C)N(C)N
- BN(N)C(=C)N=C.N: energy change -7.1 kcal/mol


Start: CC(=O)O[C@H]1CC[C@@H](C#N)CC1
- CC(=O)O.N#CC1CC=CCC1: energy change 17.2 kcal/mol
- C=C=O.N#C[C@H]1CC[C@@H](O)CC1: energy change 41.2 kcal/mol